Lowest calculated barriers found (electronic energies, gas phase; products apart; closed-shell steps only; machine-learned potential, ±3 kJ/mol)

{"reactant": "COC(O)(Cc1ccc(N)cc1)OC", "reactions_kj_mol": [{"product": "COC(=O)OC.Cc1ccc(N)cc1", "reaction_energy": -26, "barrier": 310}]}


{"reactant": "COC(CF)(OC)S(C)(=O)=O", "reactions_kj_mol": [{"product": "C=S(=O)(O)C(CF)(OC)OC", "reaction_energy": 203, "barrier": 268, "type": "[1,3] hydrogen shift"}, {"product": "COC.CS(=O)(=O)C(=O)CF", "reaction_energy": 61, "barrier": 296}, {"product": "COC1(CF)OCS1(C)(=O)O", "reaction_energy": 222, "barrier": 314}, {"product": "C=O.COC(CF)=S(C)(=O)O", "reaction_energy": 259, "barrier": 410, "type": "loss of formaldehyde"}]}


{"reactant": "O=NCC1(O)NOCCO1", "reactions_kj_mol": [{"product": "C=NO.O=C1NOCCO1", "reaction_energy": -40, "barrier": 142}, {"product": "C=[NH+][O-].O=C1NOCCO1", "reaction_energy": 6, "barrier": 186}, {"product": "O=NCC(=O)NOCCO", "reaction_energy": -12, "barrier": 190}, {"product": "O.O=NCC1=NOCCO1", "reaction_energy": 30, "barrier": 233, "type": "loss of water"}, {"product": "O=NC/C(O)=N\\OCCO", "reaction_energy": 22, "barrier": 257}]}